Computed barriers for different R in [R]C=O with hydroxide (hydrogen transfer between molecules) (gas phase, no zero-point energy; relative to the pair in contact; products in contact; lowest routes found; machine-learned potential)

R = cyclopropyl: O=CC1CC1.[OH-] → O.O=[C-]C1CC1

| R | barrier (kcal/mol) | reaction energy (kcal/mol) |
|---|---|---|
| methoxymethyl | 8.0 ± 0.2 | 5.3 ± 0.3 |
| 2-thienyl | 7.2 ± 0.6 | 4.2 ± 0.6 |
| dimethylphosphino | 4.5 ± 0.4 | -3.3 ± 0.5 |
| tert-butyl | 9.9 ± 0.3 | 8.3 ± 0.3 |
| phenyl | 9.1 ± 0.4 | 7.2 ± 0.4 |
| H | 6.2 ± 0.2 | 5.2 ± 0.2 |
| 4-aminophenyl | 10.1 ± 0.7 | 8.5 ± 0.7 |
| benzyl | 8.3 ± 0.4 | 4.3 ± 0.4 |
| methyl | 7.6 ± 0.2 | 5.4 ± 0.2 |
| cyclopropyl | 9.8 ± 0.2 | 8.1 ± 0.2 |